Calculated reactions (electronic energies, gas phase; reactants and products apart; closed-shell steps only; ±0.7 kcal/mol)

reactant: C[CH:1]1C(C(=S)Cl)=N[O:3][CH2:2]1
product: C[C:1](=C(N=[O:3])C(=S)Cl)[CH3:2]
bonds: broken C1-H4, C2-O3; formed C2-H4
reaction energy: 24.2 kcal/mol
barrier: 69.9 kcal/mol

reactant: C[CH:1]1C[O:2]N=C1C(=S)Cl
product: C[C:1]1=C(C(=S)Cl)[N-][OH+:2]C1
bonds: broken C1-H3; formed O2-H3
reaction energy: 62.4 kcal/mol
barrier: 76.8 kcal/mol

reactant: C[CH:1]1[CH2:2][O:3]N=[C:4]1C(=S)Cl
product: C[C:1](=[CH2:2])[CH:4](N=[O:3])C(=S)Cl
bonds: broken C1-H5, C2-O3; formed C4-H5
reaction energy: 31.0 kcal/mol
barrier: 81.3 kcal/mol

---

reactant: NC#CC[C@@:1]12[CH2:2][C@@H:3]1[NH:4]2
product: NC#CC[C:1]([CH:3]=[CH2:2])=[NH:4]
bonds: broken C1-C2, C3-N4
reaction energy: -41.4 kcal/mol
barrier: 30.8 kcal/mol

reactant: NC#CC[C@@:1]12C[C@@H:2]1[NH:3]2
product: NC#CC[C:1]1=[N:3][CH2:2]C1
bonds: broken C1-C2, N3-H4; formed C2-H4
reaction energy: -31.7 kcal/mol
barrier: 55.2 kcal/mol

reactant: NC#C[CH2:1][C@@:2]12C[C@@H]1[NH:3]2
product: NC#C/[CH:1]=[C:2]1\CC1[NH2:3]
bonds: broken C1-H4, C2-N3; formed N3-H4
reaction energy: -18.1 kcal/mol
barrier: 67.6 kcal/mol

reactant: C([NH2:1])#[C:2]C[C@@]12C[C@@H]1N2
product: C(=[NH:1])=[CH:2]C[C@@]12C[C@@H]1N2
bonds: broken N1-H3; formed C2-H3
reaction energy: -10.8 kcal/mol
barrier: 79.0 kcal/mol

---

reactant: CC/C([SH:3])=[CH:4]/N.OCO[C:2](Br)=[NH:1]
product: CCC(=[S:3])[C@@H:4](N)[C@@:2](Br)(OCO)[NH2:1]
bonds: broken S3-H5; formed N1-H5, C2-C4
reaction energy: -13.0 kcal/mol
barrier: 21.6 kcal/mol

reactant: CC/C(=C/N)[SH:3].N=[C:1](OCO)[Br:2]
product: CC/C(=C/N)[S:3][C:1](=N)OCO.[BrH:2]
bonds: broken C1-Br2, S3-H4; formed C1-S3, Br2-H4
reaction energy: -1.7 kcal/mol
barrier: 36.7 kcal/mol

reactant: C[CH2:3]/C(S)=[CH:4]/N.OCO[C:2](Br)=[NH:1]
product: C/[CH:3]=C(\S)[C@@H:4](N)[NH:1][C@@H:2](Br)OCO
bonds: broken C3-H5; formed N1-C4, C2-H5
reaction energy: -6.0 kcal/mol
barrier: 47.7 kcal/mol

---

reactant: CCC(C)ON(C)C[NH:1][CH2:2][F:3]
product: CCC(C)ON(C)C[N:1]=[CH2:2].[FH:3]
bonds: broken N1-H4, C2-F3; formed F3-H4
reaction energy: 16.4 kcal/mol
barrier: 40.7 kcal/mol

reactant: CCC(C)O[N:1](C)[CH2:2][NH:3]CF
product: CCC(C)O[NH:1]C.FC[N:3]=[CH2:2]
bonds: broken N1-C2, N3-H4; formed N1-H4
reaction energy: 22.9 kcal/mol
barrier: 54.0 kcal/mol

reactant: CCC(C)[O:1][N:2](CNCF)[CH3:3]
product: CCC(C)[OH:1].FCNC[N:2]=[CH2:3]
bonds: broken O1-N2, C3-H4; formed O1-H4
reaction energy: -14.1 kcal/mol
barrier: 60.0 kcal/mol

---

reactant: COC[CH2:1][C:2](C)(C(C)(C)F)[F:3]
product: COC/[CH:1]=[C:2](\C)C(C)(C)F.[FH:3]
bonds: broken C1-H4, C2-F3; formed F3-H4
reaction energy: 16.8 kcal/mol
barrier: 57.4 kcal/mol

reactant: COCC[C:1](C(C)(C)F)([CH3:2])[F:3]
product: COCC[C:1](C(C)(C)F)=[CH2:2].[FH:3]
bonds: broken C1-F3, C2-H4; formed F3-H4
reaction energy: 16.7 kcal/mol
barrier: 59.2 kcal/mol

reactant: COCCC(C)(F)[C:1](C)([CH3:2])[F:3]
product: COCCC(C)(F)[C:1](C)=[CH2:2].[FH:3]
bonds: broken C1-F3, C2-H4; formed F3-H4
reaction energy: 15.8 kcal/mol
barrier: 60.4 kcal/mol

reactant: CC(C)(F)C(C)(F)[CH2:3][CH2:2][O:1]C
product: CC(C)(F)C(C)(F)[CH:3]=[CH2:2].C[OH:1]
bonds: broken O1-C2, C3-H4; formed O1-H4
reaction energy: 16.0 kcal/mol
barrier: 69.7 kcal/mol

---

reactant: C[CH:1](ON)[O:2][CH2:3]C#[C:4]S
product: C[C:1](ON)=[O:2].S[CH:4]=C=[CH2:3]
bonds: broken C1-H5, O2-C3; formed C4-H5
reaction energy: -13.0 kcal/mol
barrier: 45.0 kcal/mol

reactant: CC(ON)OC[C:1]#C[SH:2]
product: CC(ON)OC[CH:1]=C=[S:2]
bonds: broken S2-H3; formed C1-H3
reaction energy: -13.9 kcal/mol
barrier: 46.5 kcal/mol

reactant: CC(ON)[O:1][CH2:2]C#[C:3]S
product: CC(ON)[O:1][C:3](S)=C=[CH2:2]
bonds: broken O1-C2; formed O1-C3
reaction energy: -0.5 kcal/mol
barrier: 68.3 kcal/mol